Calculated reaction energies (electronic energies, gas phase; relative to separate molecules; products apart, ions in contact)

reaction, reaction energy (kJ/mol)
CO/C([O-])=C\C(O)C#N>>COC(=O)/C=C/O.[C-]#N,-53 ± 3
CO/C([O-])=C\C(O)C#N>>COC(=O)/C=[C-]/C#N.O,28 ± 3
C/N=C(\[SiH3])OC1CN1>>C1=NC1.CNC(=O)[SiH3],48 ± 2
C/N=C(\[SiH3])OC1CN1>>[C-]#[N+]C.[SiH3]OC1CN1,-7 ± 2
C/N=C(\[SiH3])OC1CN1>>CN(CC=N)C(=O)[SiH3],-130 ± 2
C/N=C(\[SiH3])OC1CN1>>[CH2-]/[NH+]=C/O/C([SiH3])=N/C,109 ± 3
C/N=C(\[SiH3])OC1CN1>>C/N=C(\[SiH3])O/C=N/C,-68 ± 2
C/N=C(\[SiH3])OC1CN1>>C/N=C(\[SiH3])OCC=N,-59 ± 2
C/N=C(\[SiH3])OC1CN1>>C/N=C(/O)[SiH3].C1=NC1,103 ± 2
C/N=C(\[SiH3])OC1CN1>>CN=C=[SiH2].OC1CN1,161 ± 2
CC(=O)COP.CC(N)(Br)N=O>>C[C@](Br)(N=O)N[C@](C)(O)COP,-31 ± 4
CC(=O)COP.CC(N)(Br)N=O>>C.CC(Br)(N=O)NC(=O)COP,-30 ± 4
C=C(N)C(=C)CC(C)N(C)S>>CC(CC1=C(N)CC1)N(C)S,13 ± 3
C=C(N)C(=C)CC(C)N(C)S>>C=C(CC(C)N(C)S)C(C)=N,-17 ± 3
C=C(N)C(=C)CC(C)N(C)S>>C=C(N)[C@]1(C)C[C@H](N(C)S)C1,1 ± 3
C=C(N)C(=C)CC(C)N(C)S>>C=C(N)/C(C)=C\C(C)N(C)S,-10 ± 3
C=NC(C)O/N=C/SC>>C/C=N/CC(N=O)SC,35 ± 3
C=NC(C)O/N=C/SC>>C/C=N\CC(N=O)SC,56 ± 3
C=NC(C)O/N=C/SC>>C=[N+]=CC.CS/C=N/[O-],254 ± 9
C=NC(C)O/N=C/SC>>C=NC(C)=O.CSC=N,-115 ± 3
CNC(C)C#CCS>>C=N.CC=C=CCS,65 ± 2
CNC(C)C#CCS>>CNC(C)/C=C1\CS1,-34 ± 2
CNC(C)C#CCS>>C#CCS.C/C=N/C,78 ± 2
CNC(C)C#CCS>>CNC=C=C(C)CS,-20 ± 2
CNC(C)C#CCS>>C.C/N=C/C#CCS,60 ± 2